Loss of hydrogen sulfide, calculated reaction energy (gas phase, no zero-point energy; products apart; closed-shell steps only; machine-learned potential, ±0.6 kcal/mol)

(reaction energy; kcal/mol)
NCC(N)S>>N/C=C\N.S  16
CC(C)/N=C(/C=O)C(=N)S>>CC(C)/N=C(\C#N)C=O.S  7
C[C@@H]1C[C@H](S)OC1(C)C>>CC1C=COC1(C)C.S  20
CC(CO)CC(C)(S)S>>C=C(S)CC(C)CO.S  17
CC(S)C(C)(C)C(=O)O>>C=CC(C)(C)C(=O)O.S  23
O=C=C1CC(CS)C1>>C=C1CC(=C=O)C1.S  22